Reactions found by calculation (electronic energies, gas phase; from a machine-learned potential, ±0.6 kcal/mol)

reactant: CCC(=[C:1]=O)[CH:2]1[O:3][PH:4]1
product: CC/C([CH:1]=O)=[CH:2]/[P:4]=[O:3]
bonds: broken C2–O3, P4–H5; formed C1–H5
barrier: 22 kcal/mol
reaction energy: -25 kcal/mol

reactant: CCC(=[C:1]=O)[CH:2]1O[PH:3]1
product: CCc1[c:1](=O)[pH:3]o[cH:2]1
bonds: broken C2–P3; formed C1–P3
barrier: 33 kcal/mol
reaction energy: -33 kcal/mol

reactant: CC[C:1](=C=[O:2])[CH:3]1[O:4][PH:5]1
product: CC[C:1]#C[O:2][PH:5][CH:3]=[O:4]
bonds: broken C1–C3, O4–P5; formed O2–P5
barrier: 62 kcal/mol
reaction energy: 23 kcal/mol

reactant: CCC(C1O[PH:3]1)=[C:1]=[O:2]
product: CCC1=[C:1]([OH:2])[P:3]2OC12
bonds: broken P3–H4; formed C1–P3, O2–H4
barrier: 72 kcal/mol
reaction energy: 8 kcal/mol